Computed reactions, easiest found (gas phase, electronic energies; reactants and products apart; closed-shell steps only; machine-learned potential)

reactant: C#C[C@@]1(CC)C[C@H](C)P1
product: C#CC(=P)CC.C=CC
barrier: 60 ± 2 kcal/mol
reaction energy: 27 ± 1 kcal/mol

reactant: C#C[C@@]1(CC)C[C@H](C)P1
product: C#C.CCC1=PC(C)C1
barrier: 96 ± 1 kcal/mol
reaction energy: 25 ± 1 kcal/mol

reactant: F/C=C(/F)CCl.S=CCCl
product: F/C(=C\Cl)C(F)SCCCl
barrier: 23 ± 1 kcal/mol
reaction energy: -27 ± 1 kcal/mol

reactant: F/C=C(/F)CCl.S=CCCl
product: F/C(=C/Cl)[C@@H](F)[C@H](S)CCl
barrier: 25 ± 1 kcal/mol
reaction energy: -26 ± 1 kcal/mol

reactant: F/C=C(/F)CCl.S=CCCl
product: FCC(F)(CCl)S/C=C/Cl
barrier: 28 ± 1 kcal/mol
reaction energy: -27 ± 1 kcal/mol

reactant: F/C=C(/F)CCl.S=CCCl
product: F[C@H](CCl)[C@@H](F)S/C=C/Cl
barrier: 28 ± 1 kcal/mol
reaction energy: -27 ± 1 kcal/mol

reactant: F/C=C(/F)CCl.S=CCCl
product: F[C@@H]1[C@H](CCl)S[C@]1(F)CCl
barrier: 28 ± 2 kcal/mol
reaction energy: -37 ± 1 kcal/mol

reactant: F/C=C(/F)CCl.S=CCCl
product: F[C@@H]1S[C@@H](Cl)C[C@]1(F)CCl
barrier: 50 ± 1 kcal/mol
reaction energy: -50 ± 1 kcal/mol

reactant: N[C@@H]1NC[C@H]1S.S=CO/C=N\Br
product: N[C@H]1[C@H](S)CN1SCO/C=N\Br
barrier: 38 ± 1 kcal/mol
reaction energy: -16 ± 1 kcal/mol

reactant: N[C@@H]1NC[C@H]1S.S=CO/C=N\Br
product: S=CO[C@@H](NBr)N[C@@H]1NC[C@H]1S
barrier: 41 ± 1 kcal/mol
reaction energy: -20 ± 1 kcal/mol

reactant: C=CC(C)ON.O=C(Cl)CF
product: C/C(=C/CC(O)(Cl)CF)ON
barrier: 30 ± 1 kcal/mol
reaction energy: -18 ± 1 kcal/mol

reactant: C=CC(C)ON.O=C(Cl)CF
product: C/C(=C\CC(O)(Cl)CF)ON
barrier: 34 ± 1 kcal/mol
reaction energy: -17 ± 1 kcal/mol

reactant: C=CC(C)ON.O=C(Cl)CF
product: C[C@@H](ON)[C@@H](CCl)C(=O)CF
barrier: 42 ± 1 kcal/mol
reaction energy: -20 ± 1 kcal/mol

reactant: C=CC(C)ON.O=C(Cl)CF
product: CC(CCO/C(Cl)=C/F)ON
barrier: 45 ± 1 kcal/mol
reaction energy: 4 ± 1 kcal/mol